Computed reactions, easiest found (gas phase, no zero-point energy; relative to separate molecules; products apart, ions in contact; closed-shell steps only)

reaction, barrier, reaction energy (kJ/mol)
CC(C)C(=N)/C=C/CF>>CC(C)C1=CC(CF)N1  197 ± 3  76 ± 3
CC(C)C(=N)/C=C/CF>>C=CCF.CC(C)C#N  415 ± 3  35 ± 3
CC(C)C(=N)/C=C/CF>>CCC.N#C/C=C/CF  428 ± 3  35 ± 3
CC=C=C(/C=C\O)C(C)C>>CCc1occc1C(C)C  196 ± 2  -145 ± 2
CC(N)([O-])F>>CC(N)=O.[F-]  10 ± 1  -130 ± 2
CC(N)([O-])F>>C.N=C([O-])F  174 ± 2  -61 ± 1
FC1=COCS1.O/C=N/CO>>O=CN(CO)[C@@H]1OCS[C@H]1F  123 ± 3  -179 ± 3
FC1=COCS1.O/C=N/CO>>O/C=N/[C@@H](O)[C@H]1OCS[C@@H]1F  149 ± 3  -154 ± 3
FC1=COCS1.O/C=N/CO>>O/C=N\[C@@H](O)[C@@]1(F)COCS1  165 ± 3  -151 ± 3
FC1=COCS1.O/C=N/CO>>O/C=N/CO[C@@H]1OCS[C@H]1F  196 ± 3  -121 ± 3
FC1=COCS1.O/C=N/CO>>C=N[C@@H](O)[C@]1(F)SCO[C@@H]1O  237 ± 3  -122 ± 3
CSNCC(O)F>>CSNCC=O.F  198 ± 2  63 ± 2
CSNCC(O)F>>C=S.NCC(O)F  239 ± 2  66 ± 2
CSNCC(O)F>>CSN/C=C/O.F  257 ± 2  95 ± 2
CSNCC(O)F>>C.OC(F)/C=[NH+]/[S-]  280 ± 9  100 ± 2
CSNCC(O)F>>CSN/C=C\F.O  358 ± 2  92 ± 2
CSNCC(O)F>>CNSC.O=CF  383 ± 2  52 ± 2
CC[C@@H]1[C@@H](C)[C@@H]1CO>>CCC[C@@H](C)[C@@H]1CO1  307 ± 1  20 ± 1